[3,3] sigmatropic shift, calculated reaction energy (electronic energies, gas phase; closed-shell steps only; machine-learned potential, ±0.6 kcal/mol)

reaction energy in kcal/mol
- C=COOC([O-])=C=[NH2+] → [NH2+]=C(CC=O)C(=O)[O-]: -105
- C/C(O)=N/C(CO)N=C=CO → C[C@](O)(/N=C/CO)[C@H](O)C#N: -24
- FC#C[C@H]1C[C@@]12C=N2 → FC1=C=CCC2=NC12: -21
- C=C=C(Br)CC=C → C=CCCC#CBr: 7
- C=CCP1=[NH+]C=1[O-] → C=CCOC1=PN1: 37
- C=C1CN=NC/C1=C(\C)O → C=C=C1CN(N=C)C1(C)O: 33